Loss of ethane, calculated barrier and reaction energy (gas phase, electronic energies; products apart; closed-shell steps only; ±0.5 kcal/mol)

(barrier, reaction energy; kcal/mol)
C=C=C(C)C(C)(O)CC → C=C=C(C)C(C)=O.CC: 87, 7
CCOCC(O)CC → CC.CCOCC=O: 93, 17
C=C(C)O/C(OC)=C(/C)CC → C=C1CC(C)=C(OC)O1.CC: 129, 6
CC[C@@]1(C)C[Si@H](C)CN1 → CC.CC1=NC[SiH](C)C1: 100, 12